Computed activation energies (gas phase, electronic energies; relative to separate molecules; closed-shell steps only; from a machine-learned potential)

product, barrier (kcal/mol)

Start: C[C@H]1C/C(=N\O)[C@@]1(C)F
C[C@H]1C/C(=[NH+]\[O-])[C@@]1(C)F	57 ± 1  ([1,2] hydrogen shift)
C[C@H]1C[C@H](N=O)[C@@]1(C)F	77 ± 1  ([1,3] hydrogen shift)

Start: CNC/C(=C\C(N)O)OO
CNC/C(=C\C=O)OO.N	42 ± 1  (loss of ammonia)
CNC/C(=C\C=N)OO.O	50 ± 1  (loss of water)

Start: CS(=O)C1OC1N
CS(=O)C(N)C=O	30 ± 1
C[S+](O)[CH-]OC=N	38 ± 1
C[S+](O)[C-]1OC1N	49 ± 1  ([1,3] hydrogen shift)
[CH2-][S+](O)C1OC1N	53 ± 1  ([1,3] hydrogen shift)
CS(=O)CC(N)=O	60 ± 2
CS(=O)C(O)C=N	61 ± 1

Start: CC[C@H]1O[C@@H]1c1ccncc1
C/C=C\C(O)c1ccncc1	65 ± 1
CCCC(=O)c1ccncc1	65 ± 2
CCC(=O)/C=C1/C=CN=CC1	72 ± 1

Start: CC(C)(CN)C(=N)CO
CC(C)(CN)C1(N)CO1	68 ± 1
C=O.CC(C)(C=N)CN	97 ± 1  (loss of formaldehyde)
C=N.CC(C)C(=N)CO	104 ± 1

Start: C=N[C@H](CO)[C@@H](C)Cl
C/N=C/C(C)Cl.C=O	51 ± 1  (loss of formaldehyde)
C[C@@H](Cl)[C@H]1COCN1	54 ± 1
C/N=C/CO.C=CCl	63 ± 1
C=CC(CO)N=C.Cl	68 ± 1  (loss of hydrogen chloride)
CN[C@H](C=O)[C@@H](C)Cl	70 ± 1
C=NC(=C)C(C)Cl.O	73 ± 1  (loss of water)
C=N[C@@H](C)[C@@H](Cl)CO	74 ± 1
C=NCC(C)Cl.C=O	98 ± 1  (loss of formaldehyde)

Start: C=C=C=C1CN1.C=c1onc(C)c1=C
Cc1noc(C)c1CCC#CC1=NC1	12 ± 1  (addition)
C=C=C=C1NC1Cc1c(C)noc1C	46 ± 2  (addition)

Start: NC(=O)[C@H]1O[C@@H]1c1ccc(F)cc1
NC(=O)C(=O)Cc1ccc(F)cc1	47 ± 2
NC(=O)CC(=O)c1ccc(F)cc1	65 ± 2
N/C(O)=C1\OC1c1ccc(F)cc1	69 ± 1  ([1,3] hydrogen shift)
Fc1ccc(C2CO2)cc1.N=C=O	103 ± 1  (loss of isocyanic acid)